[R]C(C)=C=O with hydrogen fluoride (addition): calculated barriers for 9 substituents R (electronic energies, gas phase; relative to separate molecules; lowest routes found; from a machine-learned potential, ±0.6 kcal/mol)

R = acetamido: CC(=O)NC(C)=C=O.F → CC(=O)NC(C)C(=O)F

R,barrier / kcal/mol,reaction energy / kcal/mol
trifluoromethyl,33,-30
amino,28,-35
4-chlorophenyl,32,-29
difluoromethyl,31,-31
4-pyridyl,34,-27
2-oxopropyl,26,-34
carboxy,36,-23
acetamido,26,-35
tert-butyl,28,-31